Lowest calculated barriers found (gas phase, no zero-point energy; reactants and products apart; closed-shell steps only)

# N/C=C(\N)C(O)O
→ N/C=C(\N)C=O.O: Ea = 174 ± 2 kJ/mol; energy change 0 ± 2 kJ/mol
→ N=CC(=N)C(O)O.[H][H]: Ea = 312 ± 2 kJ/mol; energy change 130 ± 2 kJ/mol
→ N/C=C(\N)C(=O)O.[H][H]: Ea = 333 ± 2 kJ/mol; energy change 8 ± 2 kJ/mol


# CC(O)/C=C/F.CO/C(F)=N\O
→ CO[C@](F)(N=O)[C@@H](F)C[C@@H](C)O: Ea = 171 ± 4 kJ/mol; energy change -44 ± 4 kJ/mol
→ CO[C@](F)(NO)[C@H](F)/C=C(\C)O: Ea = 199 ± 4 kJ/mol; energy change -115 ± 4 kJ/mol
→ CO/C(F)=N\O[C@H](F)C[C@@H](C)O: Ea = 208 ± 4 kJ/mol; energy change -110 ± 4 kJ/mol


# C[C@H](CO)[C@@H]1OCNCC1=O
→ C=NCC(=O)[C@@H](O)[C@H](C)CO: Ea = 252 ± 3 kJ/mol; energy change 34 ± 3 kJ/mol
→ C=NCO[C@H](C=O)[C@H](C)CO: Ea = 386 ± 3 kJ/mol; energy change 93 ± 3 kJ/mol
→ C=O.CCC1OCNCC1=O: Ea = 392 ± 3 kJ/mol; energy change 83 ± 3 kJ/mol


# C/N=C(/C)CS.NC(=C=S)CCl
→ CNC(C)(CS)C(=S)C(=N)CCl: Ea = 95 ± 4 kJ/mol; energy change -110 ± 4 kJ/mol


# CCNC(C)(C)CCN
→ C=CC(C)(C)NCC.N: Ea = 301 ± 3 kJ/mol; energy change 58 ± 3 kJ/mol
→ C.CCN/C(C)=C/CN: Ea = 395 ± 3 kJ/mol; energy change 59 ± 3 kJ/mol
→ CCN.CCN=C(C)C: Ea = 413 ± 3 kJ/mol; energy change 54 ± 3 kJ/mol
→ C.CC/N=C(/C)CCN: Ea = 414 ± 3 kJ/mol; energy change 45 ± 3 kJ/mol
→ C.C=C(CCN)NCC: Ea = 465 ± 9 kJ/mol; energy change 63 ± 3 kJ/mol


# CC(S)ON=S.NC(F)C(=O)Cl
→ C[C@H](ON=S)S[C@](O)(Cl)[C@H](N)F: Ea = 178 ± 4 kJ/mol; energy change -31 ± 4 kJ/mol